Loss of carbon monoxide, calculated barrier and reaction energy (gas phase, no zero-point energy; products apart; closed-shell steps only; ±3 kJ/mol)

(barrier, reaction energy; kJ/mol)
CCC(C)(C)C(=O)F → CCC(C)(C)F.[C-]#[O+]: 372, +61
CC(C)(S)CC(=O)C=O → CC(C)(S)C[C]O.[C-]#[O+]: 269, +229
CC(C)(Br)C(=O)F → CC(C)(F)Br.[C-]#[O+]: 407, +56
N#C[C@@H]1C[C@@H](Cl)CC1=C=O → N#CC1=CCC(Cl)C1.[C-]#[O+]: 300, -20
C=C/C=C(C=O)/N=C\C → C=CC=C=NCC.[C-]#[O+]: 202, +41
CCCOCCC(=N)C=O → CCCOCC[C]N.[C-]#[O+]: 259, +153